Calculated reactions, lowest barriers found (electronic energies, gas phase; relative to separate molecules; products apart, ions in contact; closed-shell steps only; from a machine-learned potential)

Start: CO/C=N/C(C)C(=O)F
  CO[C@H]1N=C(C)[C@@H](F)O1   activation energy 59.2 ± 0.6 kcal/mol, energy change 6.8 ± 0.6 kcal/mol
  CO[C@H]1N=C(C)[C@H](F)O1   activation energy 66.9 ± 0.6 kcal/mol, energy change 8.1 ± 0.6 kcal/mol
  C.CC(N=C=O)C(=O)F   activation energy 87.0 ± 2.1 kcal/mol, energy change -11.0 ± 0.6 kcal/mol  (loss of methane)

Start: O=C1CO[C@H](Cl)[C@@H]2CC[C@H]12
  O/C1=C/CC/C=C(/Cl)OC1   activation energy 68.2 ± 0.7 kcal/mol, energy change 7.7 ± 0.7 kcal/mol
  OC1=CO[C@H](Cl)[C@@H]2CC[C@H]12   activation energy 71.4 ± 0.7 kcal/mol, energy change 8.0 ± 0.7 kcal/mol  ([1,3] hydrogen shift)
  O/C1=C\C/C=C/C(Cl)OC1   activation energy 79.1 ± 0.7 kcal/mol, energy change 50.2 ± 0.7 kcal/mol
  O=CCO[C@H](Cl)[C@H]1C=CC1   activation energy 81.7 ± 0.7 kcal/mol, energy change 26.6 ± 0.7 kcal/mol
  O=C1C[OH+]C=C2CCC12.[Cl-]   activation energy 88.2 ± 0.7 kcal/mol, energy change 68.2 ± 0.7 kcal/mol  (loss of chloride)

Start: F[B-](F)(F)[NH+]1CC1C1CC1
  F[B-](F)(F)/[NH+]=C/CC1CC1   activation energy 55.5 ± 0.8 kcal/mol, energy change -14.0 ± 0.7 kcal/mol
  FCC(NB(F)F)C1CC1   activation energy 57.2 ± 0.7 kcal/mol, energy change 9.8 ± 0.7 kcal/mol
  C/C(=[NH+]/[B-](F)(F)F)C1CC1   activation energy 66.0 ± 2.2 kcal/mol, energy change -20.3 ± 0.7 kcal/mol
  F[B-](F)(F)[NH+]1CCC2CC21   activation energy 91.4 ± 2.1 kcal/mol, energy change -23.1 ± 0.7 kcal/mol

Start: CC1NCOC(=C=S)O1
  C/C=N/COC(=O)C=S   activation energy 36.4 ± 0.7 kcal/mol, energy change -21.7 ± 0.6 kcal/mol
  C=[NH+]C(C)OC([O-])=C=S   activation energy 38.2 ± 2.1 kcal/mol, energy change 31.1 ± 2.1 kcal/mol  (ring opening)
  CC1NCOC(=O)C1=S   activation energy 38.7 ± 0.6 kcal/mol, energy change -35.8 ± 0.6 kcal/mol  ([1,3] shift of a group)
  C=NC(C)OC(=O)C=S   activation energy 39.6 ± 0.6 kcal/mol, energy change -20.5 ± 0.6 kcal/mol
  C=CNCOC(=O)C=S   activation energy 40.1 ± 0.6 kcal/mol, energy change -19.1 ± 0.6 kcal/mol
  CC(=O)NCOC#CS   activation energy 69.7 ± 2.1 kcal/mol, energy change -0.5 ± 0.6 kcal/mol
  CC(NC=O)OC#CS   activation energy 69.9 ± 2.1 kcal/mol, energy change 1.1 ± 0.6 kcal/mol

Start: C=C(C#N)CN.NC12CN1CS2
  N#C[C@]1(CN)CCN2CS[C@]21N   activation energy 49.8 ± 0.9 kcal/mol, energy change -49.8 ± 0.8 kcal/mol

Start: PN/C=N/C#CCl
  N=CN(P)C#CCl   activation energy 32.1 ± 0.5 kcal/mol, energy change 7.1 ± 0.5 kcal/mol  ([1,3] shift of a group)

Start: C#C[Si@]1(C)O[C@H]1O
  C#C[Si](C)(O)C=O   activation energy 20.1 ± 0.5 kcal/mol, energy change -30.1 ± 0.5 kcal/mol
  C#C[Si](=C)C(O)O   activation energy 68.5 ± 0.5 kcal/mol, energy change 38.8 ± 0.5 kcal/mol

Start: C=N[SiH](C)SOCOCl
  C=N[Si]1(C)OCOS1.Cl   activation energy 38.6 ± 0.6 kcal/mol, energy change -72.5 ± 0.6 kcal/mol  (loss of hydrogen chloride)
  C=N[Si@H](C)SO[C@@H](O)Cl   activation energy 55.6 ± 0.6 kcal/mol, energy change -41.9 ± 0.6 kcal/mol

Start: C[C@H]1SC[C@@]1(C)O
  C/C=C(/C)O.C=S   activation energy 59.5 ± 2.1 kcal/mol, energy change 29.2 ± 0.5 kcal/mol  (retro-[2+2] cycloaddition)
  C=C(C)O.CC=S   activation energy 66.3 ± 2.1 kcal/mol, energy change 24.0 ± 0.5 kcal/mol  (retro-[2+2] cycloaddition)
  C[CH-][SH+]CC(C)=O   activation energy 68.2 ± 0.5 kcal/mol, energy change 51.2 ± 0.5 kcal/mol
  CC(C)C1(O)CS1   activation energy 72.7 ± 0.5 kcal/mol, energy change 1.0 ± 0.5 kcal/mol
  C=C1CSC1C.O   activation energy 74.2 ± 0.5 kcal/mol, energy change 18.4 ± 0.5 kcal/mol  (loss of water)
  CC1=CSC1C.O   activation energy 75.2 ± 0.5 kcal/mol, energy change 16.4 ± 0.5 kcal/mol  (loss of water)
  CSC(C)C(C)=O   activation energy 77.2 ± 0.5 kcal/mol, energy change -8.6 ± 0.5 kcal/mol
  CCSCC(C)=O   activation energy 78.2 ± 0.5 kcal/mol, energy change -7.6 ± 0.5 kcal/mol
  CC1(O)CCSC1   activation energy 84.7 ± 0.5 kcal/mol, energy change -14.3 ± 0.5 kcal/mol

Start: CC/C(O)=C1/O/C1=N\C(C)O
  CCC(=O)C(O)=C=NC(C)O   activation energy 8.5 ± 0.8 kcal/mol, energy change -30.9 ± 0.8 kcal/mol
  CC/C(O)=C1/OC1=N.CC=O   activation energy 53.6 ± 0.8 kcal/mol, energy change 12.0 ± 0.8 kcal/mol  (loss of acetaldehyde)

Start: CN([SiH2]O)SSN
  C[NH+]([SiH2][O-])SSN   activation energy 46.6 ± 0.5 kcal/mol, energy change 25.9 ± 0.5 kcal/mol  ([1,3] hydrogen shift)
  CN1SSN[SiH]1O.[H][H]   activation energy 54.0 ± 0.5 kcal/mol, energy change 5.2 ± 0.5 kcal/mol  (loss of hydrogen)
  CN[SiH](O)SSN   activation energy 78.9 ± 0.6 kcal/mol, energy change -28.8 ± 0.5 kcal/mol

Start: CSC(=S)CCl.O[C@H]1C[C@@H]1S
  CS[C@](S)(CCl)S[C@H]1C[C@@H]1O   activation energy 30.6 ± 0.8 kcal/mol, energy change -10.2 ± 0.8 kcal/mol  (addition)